Lowest calculated barriers found (gas phase, electronic energies; from a machine-learned potential, ±2 kcal/mol)

Reactions of C=C(C)[C@H](C)[C@H](N)N=S
→ C/C=C(\C)CS/N=C/N: Ea = 16.1 kcal/mol; ΔE = -24.4 kcal/mol
→ C=C(C)C(C)/C(N)=N\S: Ea = 49.1 kcal/mol; ΔE = -26.8 kcal/mol